Retro-[4+2] cycloaddition: 6 computed examples (gas phase, electronic energies; closed-shell steps only; machine-learned potential)

(barrier; kcal/mol)
C1=C2NOCC1OCO2 → C=O.N=C1C=COCO1: 6.7 ± 0.7
CC1=CC(=O)PON1 → CC(=N)C=C=O.O=P: 21.8 ± 0.6
C/N=C1\C[C@@H]2C=C(O)[C@H]1OC2 → C/N=C1/C=C(O)C=CC1.C=O: 39.0 ± 0.8
CN1CN=NC(C)(C)N1C → C/N=N/C.C=NN=C(C)C: 46.5 ± 0.7
COC1(C)CC=NOC1 → C=C(C)OC.C=CN=O: 63.5 ± 0.6
CC(=O)OC1=NSCCC1 → C=C.C=C(N=S)OC(C)=O: 67.2 ± 2.1